Computed reactions and their energies (gas phase, no zero-point energy; products apart)

{"reactant": "[O-]/[O+]=C\\C(F)F", "reactions_ev": [{"product": "FC(F)C1OO1", "reaction_energy": -1.24, "error": 0.02, "type": "ring closure (ring of 3)"}, {"product": "OOC=C(F)F", "reaction_energy": -0.85, "error": 0.02, "type": "[1,4] hydrogen shift"}, {"product": "F[C@H]1OO[C@@H]1F", "reaction_energy": -1.2, "error": 0.02}, {"product": "C=O.O=C(F)F", "reaction_energy": -4.07, "error": 0.02, "type": "loss of formaldehyde"}]}
{"reactant": "NC/C=[O+]\\[O-]", "reactions_ev": [{"product": "N/C=C/OO", "reaction_energy": -0.98, "error": 0.02, "type": "[1,4] hydrogen shift"}, {"product": "OOC1CN1", "reaction_energy": -0.48, "error": 0.02}, {"product": "NCC1OO1", "reaction_energy": -1.03, "error": 0.02, "type": "ring closure (ring of 3)"}, {"product": "N/C=C\\OO", "reaction_energy": -1.08, "error": 0.02, "type": "[1,4] hydrogen shift"}]}
{"reactant": "[O-]/[O+]=C\\CF", "reactions_ev": [{"product": "FCC1OO1", "reaction_energy": -1.22, "error": 0.02, "type": "ring closure (ring of 3)"}, {"product": "OO/C=C\\F", "reaction_energy": -1.04, "error": 0.02, "type": "[1,4] hydrogen shift"}]}
{"reactant": "NC(=O)/C=[O+]\\[O-]", "reactions_ev": [{"product": "O=C1NC1OO", "reaction_energy": 0.48, "error": 0.02}, {"product": "N[C@]12OO[C@H]1O2", "reaction_energy": 0.82, "error": 0.02}, {"product": "NC(=O)OC=O", "reaction_energy": -4.56, "error": 0.02}]}
{"reactant": "[O-]/[O+]=C\\B(O)O", "reactions_ev": [{"product": "O[B-]1(O)C=[O+]O1", "reaction_energy": 0.24, "error": 0.02, "type": "ring closure (ring of 4)"}, {"product": "OB(O)C1OO1", "reaction_energy": -0.64, "error": 0.02, "type": "ring closure (ring of 3)"}]}
{"reactant": "O=C(O)C/C=[O+]/[O-]", "reactions_ev": [{"product": "C=COO.O=C=O", "reaction_energy": -1.4, "error": 0.01, "type": "loss of carbon dioxide"}, {"product": "O=C(O)/C=C/[OH+][O-]", "reaction_energy": 0.96, "error": 0.01, "type": "[1,3] hydrogen shift"}, {"product": "O=C(O)/C=C\\[OH+][O-]", "reaction_energy": 0.57, "error": 0.01, "type": "[1,3] hydrogen shift"}]}
{"reactant": "[O-]/[O+]=C\\CCO", "reactions_ev": [{"product": "OC/C=C\\OO", "reaction_energy": -0.72, "error": 0.01, "type": "[1,4] hydrogen shift"}, {"product": "OO[C@H]1C[C@@H]1O", "reaction_energy": -0.46, "error": 0.01}]}
{"reactant": "CO/C=[O+]/[O-]", "reactions_ev": [{"product": "CO[C]OO", "reaction_energy": 0.05, "error": 0.01, "type": "[1,3] hydrogen shift"}]}
{"reactant": "[O-]/[O+]=C/Oc1ccccc1", "reactions_ev": [{"product": "OO[C]Oc1ccccc1", "reaction_energy": 0.01, "error": 0.02, "type": "[1,3] hydrogen shift"}]}
{"reactant": "N#CC/C=[O+]\\[O-]", "reactions_ev": [{"product": "N#C/C=C\\OO", "reaction_energy": -1.16, "error": 0.02, "type": "[1,4] hydrogen shift"}, {"product": "O=CCC#[N+][O-]", "reaction_energy": -1.76, "error": 0.02, "type": "[1,5] shift of a group"}, {"product": "[O-]OC1CC#[N+]1", "reaction_energy": 2.7, "error": 0.09, "type": "ring closure (ring of 4)"}, {"product": "C=O.N#CC=O", "reaction_energy": -2.74, "error": 0.02, "type": "loss of formaldehyde"}]}
{"reactant": "[O-]/[O+]=C/F", "reactions_ev": [{"product": "FC1OO1", "reaction_energy": -1.58, "error": 0.01, "type": "ring closure (ring of 3)"}, {"product": "OO[C]F", "reaction_energy": -0.17, "error": 0.01, "type": "[1,3] hydrogen shift"}]}